BrC1=CC1 with 5 partners: lowest calculated barriers found (gas phase, electronic energies; relative to the pair in contact; products in contact; from a machine-learned potential, ±0.5 kcal/mol)

acetaldehyde enolate: BrC1=[C-]C1.C=CO, barrier 3 kcal/mol, ΔE 2 kcal/mol
hydroxide: OC1=CC1.[Br-], barrier 4 kcal/mol, ΔE -76 kcal/mol
acetylium: BrC1=C[CH+]1.CC=O, barrier 8 kcal/mol, ΔE -14 kcal/mol
chloride: ClC1C[C-]1Br, barrier 22 kcal/mol, ΔE 15 kcal/mol
methoxymethyl cation: C=C(Br)C/C=[O+]/C, barrier 38 kcal/mol, ΔE -63 kcal/mol